[R]C1OC1CC#N: computed barriers against R (gas phase, electronic energies; closed-shell steps only; lowest routes found)

R = cyanomethyl: N#CC[C@H]1O[C@@H]1CC#N → N#CCCC(=O)CC#N

| R | barrier (kcal/mol) | reaction energy (kcal/mol) |
|---|---|---|
| allyl | 61.9 ± 2.1 | -25.4 ± 0.6 |
| hydroxymethyl | 62.0 ± 2.1 | -26.2 ± 0.6 |
| H | 62.4 ± 2.1 | -23.2 ± 0.4 |
| cyanomethyl | 64.2 ± 2.1 | -24.9 ± 0.6 |
| 4-(trifluoromethyl)phenyl | 66.4 ± 2.4 | -26.2 ± 1.1 |
| trifluoromethyl | 69.0 ± 2.2 | -20.7 ± 0.7 |